Loss of carbon dioxide, calculated (gas phase, electronic energies; products apart, ions in contact; closed-shell steps only; from a machine-learned potential)

reaction energy, barrier in kJ/mol
COC(=O)C1CC1>>CC1CC1.O=C=O  -52 ± 1  423 ± 1
CC(=O)C1C=C[NH+]=C1CC(=O)O>>CC(=O)C1C=C[NH+]=C1C.O=C=O  -32 ± 4  293 ± 4
CC1=C(OC=O)CC1>>CC1=CCC1.O=C=O  -71 ± 1  326 ± 1
O=C(O)c1c[nH]c2ccccc12>>O=C=O.c1ccc2[nH]ccc2c1  3 ± 4  274 ± 4
O=C(O)Cc1c[nH]c2ccccc12>>Cc1c[nH]c2ccccc12.O=C=O  -24 ± 4  312 ± 4